Calculated barriers (electronic energies, gas phase; relative to separate molecules; closed-shell steps only; machine-learned potential)

C=C(C)N1C=C1.CN1N=C1N
- C=C(C)[N+]1([N-]/C(N)=N\C)C=C1: barrier 7.4 ± 0.8 kcal/mol

* * *

CC/N=C(\C)C(=C=O)SC#N
- C=C.CC(=N)C(=C=O)SC#N: barrier 70.5 ± 0.8 kcal/mol  (loss of ethylene)
- C=c1c(=C=O)sc(=N)n1CC: barrier 79.2 ± 0.8 kcal/mol
- C/C=N/C1(C)N[C]SC1=C=O: barrier 83.0 ± 0.8 kcal/mol

* * *

C=C(F)C(C)(O)NC
- C=C(F)C(C)=O.CN: barrier 39.1 ± 0.6 kcal/mol  (loss of methylamine)
- C=C(F)/C(C)=N/C.O: barrier 51.7 ± 0.6 kcal/mol  (loss of water)
- C=C(F)C(=C)NC.O: barrier 53.0 ± 0.6 kcal/mol  (loss of water)
- C=C(F)/C(C)=N\C.O: barrier 53.6 ± 0.6 kcal/mol  (loss of water)
- CNC(C)(F)C(C)=O: barrier 69.0 ± 0.6 kcal/mol
- C#CC(C)(O)NC.F: barrier 75.9 ± 0.6 kcal/mol  (loss of hydrogen fluoride)
- CN1[C@@](C)(F)[C@@]1(C)O: barrier 76.5 ± 0.6 kcal/mol

* * *

CC(=S)SSN.OC1=COCC1
- C[C@](S)(SSN)[C@@H]1OCCC1=O: barrier 10.4 ± 0.8 kcal/mol  (addition)
- C[C@](S)(SSN)[C@H]1OCCC1=O: barrier 12.8 ± 0.9 kcal/mol  (addition)
- C[C@H](SSN)S[C@H]1OCC=C1O: barrier 22.9 ± 0.8 kcal/mol  (addition)
- C=C(SSN)S[C@H]1OCC[C@@H]1O: barrier 28.8 ± 0.8 kcal/mol  (addition)

* * *

CCN(S)C#CCN
- CC[N+]([S-])=C=CCN: barrier 40.6 ± 0.6 kcal/mol  ([1,4] hydrogen shift)
- CCN=C=C(S)CN: barrier 45.2 ± 2.1 kcal/mol  ([1,3] shift of a group)
- C=C.NCC=C=NS: barrier 49.0 ± 0.6 kcal/mol  (loss of ethylene)
- C#CN(S)CC.C=N: barrier 77.8 ± 0.6 kcal/mol

* * *

CO[C@H]1C(=O)[C@@H](C)N1C
- CO[C][C@@]1(O)[C@@H](C)N1C: barrier 86.0 ± 0.7 kcal/mol